Calculated reactions, lowest barriers found (gas phase, no zero-point energy; relative to separate molecules; ±0.8 kcal/mol)

reaction, barrier, reaction energy (kcal/mol)
C=C/C=C/OC.C=CCCC=N>>CO[C@H]1C=CCC[C@H]1CCC=N,26,-39